Easiest reactions found, calculated (electronic energies, gas phase; products apart; closed-shell steps only; ±0.03 eV)

reaction, barrier, reaction energy (eV)
CC(=N)/C=C/C#C/C=C/S>>CC(=N)/C=C/C#CCC=S  2.52  0.19
CC(=N)/C=C/C#C/C=C/S>>CC(=N)/C=C/C=C=CC=S  2.81  -0.09
CC(=N)/C=C/C#C/C=C/S>>C.N#C/C=C/C#C/C=C/S  4.45  0.29
C[C@H]1C=C[C@](Br)([SiH2]F)C1>>C[C@H]1C=C[C@@H]([Si@H](F)Br)C1  1.56  -1.48
C[C@H]1C=C[C@](Br)([SiH2]F)C1>>Br.CC1C=CC([SiH2]F)=C1  1.79  0.75
C[C@H]1C=C[C@](Br)([SiH2]F)C1>>C[C@@H]1CC(Br)=C[C@H]1[SiH2]F  2.19  0.09
C[C@H]1C=C[C@](Br)([SiH2]F)C1>>CC1=CC=C(Br)C1.F[SiH3]  2.42  1.27
C[C@H]1C=C[C@](Br)([SiH2]F)C1>>CC(C)=C/C=C(/Br)[SiH2]F  3.92  0.52